Lowest calculated barriers found (gas phase, no zero-point energy; products apart, ions in contact; closed-shell steps only; machine-learned potential)

Start: CC1(OC=O)NC1=O

| product | barrier (kJ/mol) | reaction energy (kJ/mol) | kind |
|---|---|---|---|
| CC(=O)C(=O)NC=O | 85 ± 2 | -157 ± 2 |  |
| CC1=NC1=O.O=CO | 104 ± 2 | 49 ± 2 | loss of formic acid |
| CC(=N)OC=O.[C-]#[O+] | 109 ± 2 | -92 ± 2 | retro-[2+1] cycloaddition |
| C=C(OC=O)C(N)=O | 166 ± 2 | -123 ± 2 |  |
| C=C1NC1=O.O=CO | 214 ± 2 | 101 ± 2 | loss of formic acid |

* * *

Start: CC[C@@H](O)[C@@H](S)C=C=O

| product | barrier (kJ/mol) | reaction energy (kJ/mol) | kind |
|---|---|---|---|
| CC[C@H]1OC(=O)C[C@@H]1S | 165 ± 3 | -136 ± 3 |  |
| CC[C@@H](O)[C@@H]1CC(=O)S1 | 207 ± 3 | -84 ± 3 |  |
| CC/C(O)=C/C=C=O.S | 252 ± 9 | 58 ± 3 | loss of hydrogen sulfide |
| CCC=O.O=C/C=C/S | 255 ± 3 | 46 ± 3 |  |
| C/C=C/C(S)C=C=O.O | 310 ± 3 | 59 ± 3 | loss of water |
| CCC=O.O=C=CCS | 387 ± 3 | 67 ± 3 |  |

* * *

Start: CNC(C)(C)CN=C=O

| product | barrier (kJ/mol) | reaction energy (kJ/mol) | kind |
|---|---|---|---|
| C[NH+]1CC1(C)C.N#C[O-] | 221 ± 3 | 202 ± 3 |  |
| CN1C(=O)NCC1(C)C | 246 ± 3 | -92 ± 3 |  |
| C=NC(C)(C)CNC=O | 250 ± 3 | 19 ± 3 |  |
| CC(C)=CN=C=O.CN | 278 ± 3 | 69 ± 3 | loss of methylamine |
| C=NC=O.CN=C(C)C | 300 ± 3 | 161 ± 3 |  |
| C=C(C)NC.C=NC=O | 307 ± 3 | 171 ± 3 |  |
| CNC1(C)CNC(=O)C1 | 391 ± 3 | -40 ± 3 |  |

* * *

Start: CC[C@@H](C)[C@](C)(N)CC#CF

| product | barrier (kJ/mol) | reaction energy (kJ/mol) | kind |
|---|---|---|---|
| C=C=CF.CCC(C)C(C)=N | 188 ± 3 | 15 ± 3 |  |

* * *

Start: CCC(S)/C(C)=C\N

| product | barrier (kJ/mol) | reaction energy (kJ/mol) | kind |
|---|---|---|---|
| CC/C=C(\C)C=N.S | 125 ± 2 | 62 ± 2 | loss of hydrogen sulfide |
| CC/C=C(/C)C=N.S | 156 ± 2 | 69 ± 2 | loss of hydrogen sulfide |
| CC[C@@H](S)[C@@H](C)C=N | 163 ± 2 | 3 ± 2 |  |
| CC[C@@H]1S[C@@]1(C)CN | 224 ± 2 | -9 ± 2 |  |
| C/C(C=N)=C\S.CC | 318 ± 9 | 68 ± 2 | loss of ethane |
| C/C(C=N)=C/S.CC | 321 ± 2 | 72 ± 2 | loss of ethane |

* * *

Start: C=C([C@@H](C)N)[C@](C)(CC)N=O

| product | barrier (kJ/mol) | reaction energy (kJ/mol) | kind |
|---|---|---|---|
| C=C.C=C(/C(C)=N/O)C(C)N | 193 ± 3 | 18 ± 3 | loss of ethylene |
| C=CC(=C)C(C)(CC)N=O.N | 304 ± 3 | 57 ± 3 | loss of ammonia |

* * *

Start: C[C@@]1(O)CC[C@@H](S)[C@@H]1Br

| product | barrier (kJ/mol) | reaction energy (kJ/mol) | kind |
|---|---|---|---|
| CC1=CC[C@@H](S)[C@@H]1Br.O | 295 ± 3 | 54 ± 3 | loss of water |
| C=C1CC[C@@H](S)[C@@H]1Br.O | 300 ± 3 | 76 ± 3 | loss of water |
| CC[C@@](C)(O)[C@@H](Br)C=S | 318 ± 3 | 74 ± 3 |  |
| C[C@@]1(O)CC=C[C@@H]1Br.S | 322 ± 3 | 91 ± 3 | loss of hydrogen sulfide |
| CC(O)(CBr)CCC=S | 339 ± 3 | 82 ± 3 |  |
| CC(=O)CCC(S)CBr | 365 ± 3 | 19 ± 3 |  |
| CC[C@@H](S)[C@H](Br)C(C)=O | 370 ± 3 | 33 ± 3 |  |
| C.O=C1CC[C@@H](S)[C@@H]1Br | 394 ± 3 | 49 ± 3 | loss of methane |

* * *

Start: CCC(C)(C)C(F)(Cl)CC

| product | barrier (kJ/mol) | reaction energy (kJ/mol) | kind |
|---|---|---|---|
| C/C=C(\F)C(C)(C)CC.Cl | 200 ± 3 | 72 ± 3 | loss of hydrogen chloride |
| C=C(C)CC.CCC(F)Cl | 441 ± 3 | 102 ± 3 |  |